Easiest reactions found, calculated (electronic energies, gas phase; reactants and products apart; closed-shell steps only; from a machine-learned potential)

{
  "reactant": "CC(=O)OCCC(=O)O.CCO",
  "reactions_kcal_mol": [
    {
      "product": "CCOC(=O)CCOC(C)=O.O",
      "barrier": 42,
      "reaction_energy": -4,
      "error": 1
    },
    {
      "product": "CCOC(=O)O.CCOC(C)=O",
      "barrier": 80,
      "reaction_energy": -7,
      "error": 1
    },
    {
      "product": "CCOCCOC(C)=O.O[C]O",
      "barrier": 106,
      "reaction_energy": 56,
      "error": 1
    }
  ]
}

{
  "reactant": "COC(=O)CSC.P",
  "reactions_kcal_mol": [
    {
      "product": "COC(O)(P)CSC",
      "barrier": 57,
      "reaction_energy": 5,
      "error": 1,
      "type": "addition"
    },
    {
      "product": "COC(CSC)OP",
      "barrier": 70,
      "reaction_energy": 0,
      "error": 1,
      "type": "addition"
    },
    {
      "product": "COP.CSCC=O",
      "barrier": 74,
      "reaction_energy": 10,
      "error": 1
    }
  ]
}

{
  "reactant": "O=C(O)Cc1ccc(C(F)F)o1",
  "reactions_kcal_mol": [
    {
      "product": "C=C1CC=C(C(F)F)O1.O=C=O",
      "barrier": 46,
      "reaction_energy": 11,
      "error": 1,
      "type": "loss of carbon dioxide"
    },
    {
      "product": "C=C1C=CC(C(F)F)O1.O=C=O",
      "barrier": 59,
      "reaction_energy": 6,
      "error": 1,
      "type": "loss of carbon dioxide"
    },
    {
      "product": "O.O=C=Cc1ccc(C(F)F)o1",
      "barrier": 75,
      "reaction_energy": 35,
      "error": 1,
      "type": "loss of water"
    },
    {
      "product": "Cc1ccc(C(F)F)o1.O=C=O",
      "barrier": 76,
      "reaction_energy": -8,
      "error": 1,
      "type": "loss of carbon dioxide"
    },
    {
      "product": "O[C@@H]1C=C2OC(C(F)F)=C[C@@H]2O1",
      "barrier": 86,
      "reaction_energy": 47,
      "error": 1
    },
    {
      "product": "O=C(O)CC(=O)/C=C\\C=C(F)F",
      "barrier": 89,
      "reaction_energy": 16,
      "error": 1
    },
    {
      "product": "O=C(O)/C=C1/C=CC(C(F)F)O1",
      "barrier": 89,
      "reaction_energy": 9,
      "error": 1,
      "type": "[1,5] hydrogen shift"
    }
  ]
}

{
  "reactant": "C[C@@]1(N=O)C(=O)[C@@]2(F)CN21",
  "reactions_kcal_mol": [
    {
      "product": "C/C(N=O)=N\\CC(F)=C=O",
      "barrier": 26,
      "reaction_energy": -1,
      "error": 1
    },
    {
      "product": "CC1=NCC(F)(N=O)C1=O",
      "barrier": 29,
      "reaction_energy": -40,
      "error": 2
    },
    {
      "product": "CC1(N=O)C(=O)C2(F)[CH-][NH+]21",
      "barrier": 62,
      "reaction_energy": 43,
      "error": 1,
      "type": "[1,2] hydrogen shift"
    },
    {
      "product": "C=C(N=O)N1CC1(F)C=O",
      "barrier": 77,
      "reaction_energy": -5,
      "error": 2
    }
  ]
}

{
  "reactant": "CO/C(C)=C\\SS",
  "reactions_kcal_mol": [
    {
      "product": "COC(C)(S)C=S",
      "barrier": 44,
      "reaction_energy": 6,
      "error": 1,
      "type": "[1,3] shift of a group"
    },
    {
      "product": "C=C(C=S)OC.S",
      "barrier": 54,
      "reaction_energy": 21,
      "error": 1,
      "type": "loss of hydrogen sulfide"
    },
    {
      "product": "COC(C)C=S=S",
      "barrier": 61,
      "reaction_energy": 7,
      "error": 1,
      "type": "[1,4] hydrogen shift"
    }
  ]
}

{
  "reactant": "COCCOC(C)=O.c1c[nH]cn1",
  "reactions_kcal_mol": [
    {
      "product": "COCCOC(C)(O)n1ccnc1",
      "barrier": 47,
      "reaction_energy": 3,
      "error": 1,
      "type": "addition"
    }
  ]
}